Loss of propene: 6 computed examples (electronic energies, gas phase; closed-shell steps only)

barrier in kJ/mol
CC(C)C(C)(Br)C(=S)CO | C/C(Br)=C(\S)CO.C=CC | 206 ± 3
C=C(S)C(C)(O)C(C)C | C/C(O)=C(\C)S.C=CC | 237 ± 3
CC#CC(=O)C(C)C | C=CC.CC=C=C=O | 240 ± 1
C=N/C(C)=C/NC(C)C | C=CC.C=NC(C)C=N | 248 ± 3
CCC1(F)CC=NN1C(C)C | C=CC.CCC1(F)CCN=N1 | 272 ± 3
C=CCC[SiH](C)F | C=CC.C=[Si](C)F | 298 ± 2